Calculated barriers (gas phase, electronic energies)

reactant: C[C@@:1]1(C(N)=O)[C@H]([SiH3])N[S:2]1
product: C/[C:1](=C(\N)[O-])C([SiH3])[NH+]=[S:2]
bonds: broken C1–S2
barrier: 32.8 ± 2.1 kcal/mol

reactant: C[C@]1([C:1](N)=[O:2])SN[C@H]1[SiH3:3]
product: C[C@]12SN[C@H]1[SiH2:3][O:2][C@@H:1]2N
bonds: broken Si3–H4; formed C1–H4, O2–Si3
barrier: 43.1 ± 0.6 kcal/mol

reactant: C[C@]1(C([NH2:1])=[O:2])SN[C@H]1[SiH3]
product: C[C@]1(C(=[NH:1])[OH:2])SN[C@H]1[SiH3]
bonds: broken N1–H3; formed O2–H3
barrier: 47.3 ± 0.6 kcal/mol